Calculated reaction path (electronic energies, gas phase; from a machine-learned potential, ±0.6 kcal/mol)

N#COC1CCO1 → C1=COC1.N=C=O (loss of isocyanic acid)

Start (Å)
N 2.5 0.3 -1.3
C 1.4 -0.1 -1.5
O 0.3 -0.5 -1.8
C -0.7 -0.3 -0.7
C -0.2 -0.7 0.7
C -0.3 0.8 1.0
O -0.8 1.1 -0.3
H -1.6 -0.6 -1.1
H -0.9 -1.3 1.2
H 0.8 -1.2 0.7
H -1.0 1.1 1.8
H 0.7 1.3 1.2

Saddle point (Å), 31.9 kcal/mol above the start
N 2.2 -0.6 -0.6
C 1.5 -0.5 -1.5
O 0.5 -0.4 -2.3
C -1.0 -0.2 -0.4
C -0.2 -0.5 0.7
C -0.3 0.9 1.1
O -1.1 1.1 -0.2
H -1.6 -0.6 -1.2
H -0.3 -1.4 1.3
H 1.0 -0.7 0.2
H -1.0 1.2 1.9
H 0.6 1.5 1.1

Product (Å), 0.9 kcal/mol from the start
N 1.8 -0.3 -1.1
C 1.7 0.3 -2.1
O 1.8 0.9 -3.1
C -1.3 -0.6 0.1
C -0.6 -0.8 1.2
C -0.4 0.7 1.2
O -1.3 0.7 0.0
H -1.9 -1.2 -0.6
H -0.2 -1.6 1.8
H 1.1 -0.7 -0.6
H -0.9 1.2 2.0
H 0.5 1.2 1.0

Changing bonds at start, saddle and product (Å; atoms numbered as listed): O3–C4 1.45, 2.49, 4.75; C5–H10 1.09, 1.26, 2.40; N1–H10 3.04, 1.47, 1.01


O=C(F)CC(F)(F)F.[BH4-] → O=CCC(F)(F)F.[BH3-]F

Start (Å)
C 0.2 0.5 0.3
C 1.3 0.7 -0.6
O 1.4 1.5 -1.6
F 2.4 -0.0 -0.3
C 0.3 1.5 1.5
F 1.5 1.5 2.1
F 0.2 2.8 1.0
F -0.6 1.3 2.4
H 0.2 -0.5 0.7
H -0.7 0.7 -0.2
B -1.1 -1.9 -1.0
H -1.5 -2.9 -1.6
H -1.9 -1.0 -1.1
H 0.0 -1.6 -1.5
H -0.9 -2.2 0.2

Saddle point (Å), 21.4 kcal/mol above the start
C -0.5 0.7 0.5
C 0.4 0.4 -0.7
O 0.9 1.4 -1.3
F 1.4 -0.6 -0.1
C 0.1 1.7 1.5
F 1.4 1.4 1.9
F 0.2 3.0 1.0
F -0.6 1.8 2.6
H -0.6 -0.2 1.1
H -1.4 1.1 0.2
B -0.0 -2.4 -1.3
H 0.7 -2.4 -2.2
H -1.2 -2.2 -1.4
H -0.2 -0.4 -1.3
H 0.3 -2.9 -0.2

Product (Å), -28.6 kcal/mol from the start
C 0.3 0.6 0.5
C 0.9 0.6 -0.9
O 1.5 1.5 -1.4
F 0.3 -2.2 0.2
C 0.4 2.0 1.2
F 1.7 2.4 1.3
F -0.2 2.9 0.5
F -0.2 1.9 2.4
H 0.8 -0.1 1.1
H -0.7 0.3 0.4
B -0.9 -2.3 -0.7
H -0.6 -2.1 -1.9
H -1.7 -1.4 -0.4
H 0.8 -0.4 -1.4
H -1.4 -3.4 -0.5

Bond lengths, start to saddle to product (Å; atoms in order): C2–F4 1.35, 1.58, 3.01; B11–H14 1.24, 2.08, 2.64; C2–H14 2.76, 1.13, 1.10; F4–B11 4.03, 2.61, 1.47